Reactions found by calculation (electronic energies, gas phase; products apart; closed-shell steps only; from a machine-learned potential, ±0.03 eV)

reactant: CC(=C[CH:2](CCP)[OH:3])[CH3:1]
product: CC(/C=[CH:2]/CCP)=[CH2:1].[OH2:3]
bonds: broken C1–H4, C2–O3; formed O3–H4
reaction energy: 0.44 eV
barrier: 2.76 eV

reactant: C[C:1](C)=[CH:2]C(CCP)[OH:3]
product: C[CH:1](C)[C@@H:2]1[C@@H](CCP)[O:3]1
bonds: broken O3–H4; formed C1–H4, C2–O3
reaction energy: 0.48 eV
barrier: 3.20 eV

reactant: CC(C)=[CH:1][CH:2](CCP)[OH:3]
product: CC(C)=[C:1]=[CH:2]CCP.[OH2:3]
bonds: broken C1–H4, C2–O3; formed O3–H4
reaction energy: 1.06 eV
barrier: 3.47 eV

reactant: C[C:1](C)=[CH:2]C(O)CC[PH2:3]
product: C[C:1]1(C)[CH2:2]C(O)CC[PH:3]1
bonds: broken P3–H4; formed C1–P3, C2–H4
reaction energy: -0.84 eV
barrier: 3.49 eV

reactant: CC(C)=C[CH:1]([OH:2])[CH2:3]CP
product: CC(C)=C[CH:1]=[O:2].PC[CH3:3]
bonds: broken C1–C3, O2–H4; formed C3–H4
reaction energy: 0.47 eV
barrier: 3.88 eV

reactant: N[C@@H:1]1[O:2][C:3](=O)[C@@H:4]1Cl
product: N/[CH:1]=[CH:4]\Cl.O=[C:3]=[O:2]
bonds: broken C1–O2, C3–C4
reaction energy: -0.65 eV
barrier: 0.81 eV

reactant: N[C@@H:1]1[O:2][C:3](=O)[C@@H:4]1Cl
product: N[CH:1]=[O:2].O=[C:3]=[CH:4]Cl
bonds: broken C1–C4, O2–C3
reaction energy: 1.02 eV
barrier: 1.83 eV

reactant: O=[C:4]1[C@H](Cl)[C@H:2]([NH2:1])[O:3]1
product: O=[C:4](C(Cl)[CH:2]=[O:3])[NH2:1]
bonds: broken N1–C2, O3–C4; formed N1–C4
reaction energy: -0.37 eV
barrier: 2.22 eV